Isomers by computed energy, kcal/mol (gas phase, no zero-point energy; best shapes found; ±0.7 kcal/mol)

| isomer | energy |
|---|---|
| CC(=O)/C=N/OC(=O)C[SiH3] | 0.0 |
| CC(=O)/C=N/O/C(O)=C/[SiH3] | 18.9 |
| CC(O)=C=NOC(=O)C[SiH3] | 29.1 |
| C=C1OC1NOC(=O)C[SiH3] | 38.4 |

| isomer | energy |
|---|---|
| C=C(C)N(C=O)CC(=O)CC | 0.0 |
| C=CC1CN(C=O)C(C)(C)O1 | 3.8 |
| C=CC(O)CN(C=O)C(=C)C | 15.1 |
| C=C[C@@H]1CN(C(=C)C)[C@H](O)O1 | 22.7 |